Loss of methanethiol, calculated (gas phase, no zero-point energy; products apart; closed-shell steps only; from a machine-learned potential)

(reaction energy, barrier; kcal/mol)
- CS[C@@]1(C=N)NC[C@@H]1C → CC1CN=C1C=N.CS: 19 ± 1, 47 ± 1
- CSSC(C=O)CC(=S)S → CS.O=CC(=S)CC(=S)S: 29 ± 1, 57 ± 1
- CSN1C(=O)[SiH](Br)CC=C1C → CC1=NC(=O)[SiH](Br)C=C1.CS: 20 ± 1, 59 ± 2
- CSC(=N)SC → CS.CSC#N: 14 ± 1, 61 ± 1
- CC=C=C=C(N)SC → CC=C=C=C=N.CS: 29 ± 1, 66 ± 1